Computed reactions and their energies (gas phase, electronic energies; relative to separate molecules; products apart, ions in contact; closed-shell steps only; from a machine-learned potential, ±3 kJ/mol)

SCS[C:2](CS)([OH:1])[F:3] → SCS[C:2](CS)=[O:1].[FH:3] (loss of hydrogen fluoride): broken O1-H4, C2-F3; formed F3-H4; ΔE = 2 kJ/mol

OC(F)(CS)[S:1]C[SH:2] → OC(F)(CS)[SH+:1]C[S-:2] ([1,3] hydrogen shift): broken S2-H3; formed S1-H3; ΔE = 156 kJ/mol

F[C:2](CS)([OH:1])[S:3]CS → F[C:2](CS)=[O:1].SC[SH:3] (fragmentation): broken O1-H4, C2-S3; formed S3-H4; ΔE = 26 kJ/mol

OC(F)(CS)[S:1][CH2:2][SH:3] → OC(F)(CS)[SH:1].[CH2:2]=[S:3] (fragmentation): broken S1-C2, S3-H4; formed S1-H4; ΔE = 107 kJ/mol

O[C:1](SCS)([F:2])[CH2:3]S → O/[C:1](SCS)=[CH:3]/S.[FH:2] (loss of hydrogen fluoride): broken C1-F2, C3-H4; formed F2-H4; ΔE = 77 kJ/mol

---

ClC(N=[CH2:2])=[S:3].NN[BH:1]CBr → NN[B:1](CBr)[S:3]/C(Cl)=N\[CH3:2] (addition): broken B1-H4; formed B1-S3, H4-C2; ΔE = -177 kJ/mol

ClC(N=[CH2:2])=[S:3].NNB[CH2:1]Br → NNB[CH:1](Br)[CH2:2]/N=C(/Cl)[SH:3] (addition): broken C1-H4; formed C1-C2, H4-S3; ΔE = -94 kJ/mol

ClC(N=[CH2:2])=[S:3].NNB[CH2:1]Br → NNB[CH:1](Br)[S:3]/C(Cl)=N\[CH3:2] (addition): broken C1-H4; formed C1-S3, H4-C2; ΔE = -84 kJ/mol

---

CC[C:1](CNC)([CH3:2])[NH:3]N → CC/[C:1](CNC)=[N:3]\N.[CH4:2] (loss of methane): broken C1-C2, N3-H4; formed C2-H4; ΔE = 28 kJ/mol

CC[C:1](C)(CNC)[NH:2][NH2:3] → CC[CH:1](C)CNC.[NH:2]=[NH:3] (fragmentation): broken C1-N2, N3-H4; formed C1-H4; ΔE = 79 kJ/mol

---

CC(O)(Cc1ccc(F)c[cH:2]1)[O-:1] → CC(O)(Cc1ccc(F)c[c-:2]1)[OH:1] ([1,5] hydrogen shift): broken C2-H3; formed O1-H3; ΔE = 73 kJ/mol

C[C:2]([O-])(O)[CH2:1]c1ccc(F)cc1 → C[C:2](=O)O.Fc1ccc([CH2-:1])cc1 (dissociation): broken C1-C2; ΔE = 70 kJ/mol

CC(O)([CH2:1]c1ccc(F)cc1)[O-:2] → CC(O)([CH-:1]c1ccc(F)cc1)[OH:2] ([1,3] hydrogen shift): broken C1-H3; formed O2-H3; ΔE = 69 kJ/mol

OC(Cc1ccc(F)cc1)([O-:1])[CH3:2] → OC(Cc1ccc(F)cc1)([OH:1])[CH2-:2] ([1,3] hydrogen shift): broken C2-H3; formed O1-H3; ΔE = 136 kJ/mol

CC(O)(Cc1ccc(F)[cH:2]c1)[O-:1] → CC(O)(Cc1ccc(F)[c-:2]c1)[OH:1] (hydrogen shift): broken C2-H3; formed O1-H3; ΔE = 95 kJ/mol

CC(O)(Cc1cc[c:2](F)cc1)[O-:1] → CC1(O)C[C-]2C=C[C:2](F)(C=C2)[O:1]1 (ring closure (ring of 7)): formed O1-C2; ΔE = 270 kJ/mol

---

CC[C@@H]1[C@](C)([CH:3]=[O:4])[CH2:2]C=[C:1]1[SiH3] → CC[C@@H]1[C@@]2(C)[CH:2]=C[C@:1]1([SiH3])[C@@H:3]2[OH:4] (rearrangement): broken C2-H5; formed C1-C3, O4-H5; ΔE = 125 kJ/mol

CC[C@H]1C([SiH3])=C[CH2:1][C@@:2]1(C)[CH:3]=O → CCC1C([SiH3])=C[CH:1]=[C:2]1C.O=[CH2:3] (loss of formaldehyde): broken C1-H4, C2-C3; formed C3-H4; ΔE = 104 kJ/mol

CC[C@@H]1[C@](C)(C=O)C[CH:3]=[C:1]1[SiH3:2] → CC[C@@H]1[C@](C)(C=O)C[C@H:3]2[C@@H:1]1[SiH2:2]2 (rearrangement): broken Si2-H4; formed C1-H4, Si2-C3; ΔE = 57 kJ/mol

CC[C@H]1C([SiH3])=CC[C@@:1]1([CH3:2])[CH:3]=O → CCC1C([SiH3])=CC[C:1]1=[CH2:2].O=[CH2:3] (loss of formaldehyde): broken C1-C3, C2-H4; formed C3-H4; ΔE = 129 kJ/mol

C[C@@]1(C=O)C[CH:3]=[C:2]([SiH3])[C@@H]1C[CH3:1] → C[C@@]1(C=O)C[C@@H:3]2[CH2:1]C[C@H]1[C@@H:2]2[SiH3] (rearrangement): broken C1-H4; formed C1-C3, C2-H4; ΔE = -25 kJ/mol

---

COC(=[CH2:1])[C@:2]1(F)CC[C@@H:3]1[NH2:4] → CO/C([CH3:1])=[C:2](/F)CC[CH:3]=[NH:4] (rearrangement): broken C2-C3, N4-H5; formed C1-H5; ΔE = -2 kJ/mol

COC(=[CH2:1])[C@:2]1(F)CC[C@@H:3]1[NH2:4] → CO/C([CH3:1])=[C:2](\F)CC[CH:3]=[NH:4] (rearrangement): broken C2-C3, N4-H5; formed C1-H5; ΔE = 10 kJ/mol

C=C(OC)[C@:1]1(F)CC[C@@H:2]1[NH2:3] → C=C(OC)[CH:1](F)CC[CH:2]=[NH:3] (rearrangement): broken C1-C2, N3-H4; formed C1-H4; ΔE = -12 kJ/mol

---

C=C[CH:1]1CO/C1=N/[NH:2]C → C=C[C:1]1=C([N-][NH2+:2]C)OC1 ([1,4] hydrogen shift): broken C1-H3; formed N2-H3; ΔE = 136 kJ/mol

---

O=NS[CH:4]=[CH2:3].OC=[C:1]=C(Br)[OH:2] → O=NS[CH:4](/[C:1](=C/O)C(Br)=[O:2])[CH3:3] (addition): broken O2-H5; formed C1-C4, H5-C3; ΔE = -284 kJ/mol

O=NS[CH:4]=[CH2:3].OC(Br)=[C:2]=C[OH:1] → O=NS[CH2:4][CH2:3]/[C:2](C=[O:1])=C(/O)Br (addition): broken O1-H5; formed C2-C3, H5-C4; ΔE = -248 kJ/mol

O=NS[CH:4]=[CH2:3].O[CH:1]=C=[C:2](O)Br → O=NS[CH2:4][CH2:3][C:2](O)(Br)C#[C:1]O (addition): broken C1-H5; formed C2-C3, H5-C4; ΔE = -83 kJ/mol